[1,5] hydrogen shift, calculated (gas phase, electronic energies; closed-shell steps only; ±0.7 kcal/mol)

barrier, reaction energy in kcal/mol
O=[N+]([O-])/C=C\S>>O=[N+](O)/C=C\[S-]  7.7  +4.6
CC/C(O)=C(/Cl)C=O>>C/C=C(O)\C(Cl)=C/O  36.1  +14.9
NC1=C2COC2=CC1>>NC1C=CC2=C1CO2  37.2  +11.8
C/N=C(\N=C=O)C1=CCC1>>C=N/C(=N\C=O)C1=CCC1  41.1  +19.8
CC1=CC=N[C@H](C)[C@@H]1C>>CC1=NC=C[C@@H](C)[C@H]1C  42.0  +0.1
CC1=C(CF)C=CCC1>>CC1=CCCC=C1CF  45.0  -0.9
CC#C/C(CCO)=C(/C)N>>CC=C=C(CCO)C(C)=N  45.3  +0.6
C=C(N)/C(=N/CC)C(=O)Br>>C=C(N)C(/N=C\C)=C(/O)Br  47.4  +14.8
CC#C/C(OC)=C(\C)C(C)Br>>C=C(C(=C=CC)OC)C(C)Br  49.0  +3.5
BrC1=NC=CCO1>>BrC1N=CC=CO1  51.1  -3.4
CC/N=C1\N=C=C(C)CN1>>C/C=N/C1=NC=C(C)CN1  55.5  -48.7
C/C=N/C(C)=C=C(C)N(C)N>>C=C/N=C(C)\C=C(/C)N(C)N  57.6  -12.6
CS(=O)(=O)CC(=O)C=S(C)(=O)[O-]>>C=S(=O)([O-])/C=C(/O)CS(C)(=O)=O  72.5  +35.4
C=C=C/C=C(\C)CC(=N)F>>C=C/C=C/C(C)=C\C(=N)F  85.1  -16.5
C#CC(=C=O)N=C=CC>>C#C/C(C=O)=N\C#CC  87.0  +2.2